Reactions found by calculation (electronic energies, gas phase; relative to separate molecules; from a machine-learned potential, ±0.04 eV)

C/C(=C/[SH:3])CS.C[C:1]1=[CH:2]N(C=O)S1 → C/C(=C/[S:3][C@H:2]1N(C=O)S[C@@H:1]1C)CS (addition): broken S3-H4; formed C1-H4, C2-S3; barrier 1.60 eV   reaction energy -1.07 eV

C/C(=C/S)C[SH:3].C[C:1]1=[CH:2]N(C=O)S1 → C/C(=C/S)C[S:3][C@H:2]1N(C=O)S[C@@H:1]1C (addition): broken S3-H4; formed C1-H4, C2-S3; barrier 1.62 eV   reaction energy -1.17 eV